Isomers by computed energy, kJ/mol (electronic energies, gas phase; best shapes found; ±3 kJ/mol)

| isomer | energy |
|---|---|
| C=C=C=NNB1CO1 | 0 |
| C#C[B-]12COC1N=[NH+]2 | 134 |
| C1O[C@@]23C[C@@]24B1NN43 | 281 |
| C=C1[B-]23COC12N=[NH+]3 | 291 |

| isomer | energy |
|---|---|
| C=C1CN=C(C)C=C1C | 0 |
| C=C=C(C)/C=C(/C)N=C | 178 |
| C=C=C=C/C(C)=N\CC | 198 |

| isomer | energy |
|---|---|
| CO[C@@]1(N(C)C)NO[C@H](N)S1 | 0 |
| COC(S)(NOC=N)N(C)C | 41 |
| COC([S-])(NOC=N)[NH+](C)C | 80 |

| isomer | energy |
|---|---|
| CSC(=S)CCl | 0 |
| CSCC(=S)Cl | 25 |
| CS/C(S)=C\Cl | 46 |
| CSC1(Cl)CS1 | 46 |
| C=C(SC)SCl | 54 |